Isomers, calculated energies in eV (gas phase, electronic energies; best shapes found; from a machine-learned potential, ±0.03 eV)

isomer,energy
B/N=C\Oc1ccccc1,0.00
B/N=C1\OC2=CC=CCC21,1.59
[BH3-]N=C=[O+]c1ccccc1,1.65